Computed reactions, easiest found (gas phase, electronic energies; reactants and products apart; closed-shell steps only; from a machine-learned potential)

reaction, barrier, reaction energy (kcal/mol)
C=COC1(Cl)CNC=C1C -> CC1=C(Cl)CNC1CC=O | 27.2 ± 0.7 | -15.9 ± 0.7
C=COC1(Cl)CNC=C1C -> CC=O.Cc1c[nH]cc1Cl | 32.5 ± 0.7 | -15.7 ± 0.7
C=COC1(Cl)CNC=C1C -> C=C=O.CC1=C(Cl)CNC1 | 42.0 ± 0.7 | 9.4 ± 0.7
C=COC1(Cl)CNC=C1C -> C[C@@H]1O[C@]2(Cl)CN=C[C@]12C | 44.4 ± 0.7 | -11.2 ± 0.7
C=COC1(Cl)CNC=C1C -> C=C1[C@@H]2NC[C@@]1(Cl)O[C@@H]2C | 55.5 ± 0.7 | -3.1 ± 0.7
OC12CN1C2=C=C=S -> O=C1CN=C1C=C=S | 17.4 ± 0.6 | -44.8 ± 0.6
OC12CN1C2=C=C=S -> C=C(O)N=C=C=C=S | 24.1 ± 0.6 | -40.3 ± 0.6
OC12CN1C2=C=C=S -> OC1C=NC1=C=C=S | 44.1 ± 0.6 | -16.1 ± 0.6
OC12CN1C2=C=C=S -> O=C1CNC1=C=C=S | 53.0 ± 0.7 | -36.6 ± 0.6
C[C@@H](N)[C@H]1SC1(C)C -> CC(C)=C(S)C(C)N | 55.8 ± 2.1 | 4.0 ± 0.6
C[C@@H](N)[C@H]1SC1(C)C -> C=C(C)[C@H](S)[C@@H](C)N | 60.2 ± 0.6 | 7.2 ± 0.6
C[C@@H](N)[C@H]1SC1(C)C -> C/C(N)=C/C(C)(C)S | 62.9 ± 0.6 | -0.7 ± 0.6
CC(=O)NCN.F -> CC(O)(F)NCN | 26.0 ± 0.5 | 5.4 ± 0.5
CC(=O)NCN.F -> C.NCNC(=O)F | 74.7 ± 0.5 | -1.7 ± 0.5